Calculated reactions, lowest barriers found (gas phase, electronic energies; reactants and products apart; closed-shell steps only)

O=[N+]([O-])CCl.P
1. ClCN1O[PH3]O1; activation energy 112 ± 2 kJ/mol, ΔE -27 ± 2 kJ/mol
2. ON(CCl)OP; activation energy 153 ± 9 kJ/mol, ΔE -59 ± 2 kJ/mol
3. O=NCCl.O=[PH3]; activation energy 221 ± 2 kJ/mol, ΔE -90 ± 2 kJ/mol
4. O=NO.[PH3]=CCl; activation energy 240 ± 2 kJ/mol, ΔE +159 ± 2 kJ/mol
C=CC(=C)C.ClCCc1ccccc1
1. CC1=CC[C@H]2C=CC=C[C@@]2(CCCl)C1; activation energy 162 ± 4 kJ/mol, ΔE -25 ± 4 kJ/mol
2. CC1=CC[C@H]2C=CC=C(CCCl)[C@H]2C1; activation energy 164 ± 4 kJ/mol, ΔE -39 ± 4 kJ/mol
C=CO.ClCc1ccccc1
1. O[C@H]1C[C@H]2C=C[C@@H]1C(CCl)=C2; activation energy 161 ± 3 kJ/mol, ΔE +4 ± 3 kJ/mol
2. O[C@H]1C[C@@]2(CCl)C=C[C@@H]1C=C2; activation energy 162 ± 3 kJ/mol, ΔE +8 ± 3 kJ/mol
3. O=CCC1C=CC=C(CCl)C1; activation energy 184 ± 3 kJ/mol, ΔE +4 ± 3 kJ/mol
4. O=CCC1(CCl)C=CC=CC1; activation energy 187 ± 3 kJ/mol, ΔE +17 ± 3 kJ/mol
5. O=CCC1C=CC(CCl)=CC1; activation energy 189 ± 3 kJ/mol, ΔE +5 ± 3 kJ/mol
6. O=CC[C@H]1C=CC=C[C@@H]1CCl; activation energy 189 ± 3 kJ/mol, ΔE +7 ± 3 kJ/mol
7. O=CCC1CC=CC=C1CCl; activation energy 191 ± 3 kJ/mol, ΔE +8 ± 3 kJ/mol
8. O=CCC1C=C(CCl)C=CC1; activation energy 192 ± 3 kJ/mol, ΔE +10 ± 3 kJ/mol
9. O/C=C/C1(CCl)C=CCC=C1; activation energy 260 ± 3 kJ/mol, ΔE +51 ± 3 kJ/mol
10. C=COC1(CCl)C=CCC=C1; activation energy 267 ± 4 kJ/mol, ΔE +79 ± 3 kJ/mol
11. C=COC1CC=CC=C1CCl; activation energy 271 ± 3 kJ/mol, ΔE +75 ± 3 kJ/mol
12. C=C(O)[C@@H]1C=C[C@@H](CCl)C=C1; activation energy 278 ± 4 kJ/mol, ΔE +35 ± 3 kJ/mol
C#C[C@]1(CC)C[C@H]1C
1. C#CC(/C=C/C)CC; activation energy 258 ± 2 kJ/mol, ΔE -20 ± 1 kJ/mol
2. C#C/C(=C\C)C(C)C; activation energy 276 ± 9 kJ/mol, ΔE -44 ± 1 kJ/mol
3. C=C.C=C=C1CC1C; activation energy 277 ± 2 kJ/mol, ΔE +150 ± 1 kJ/mol
4. C#CC(CC)CC=C; activation energy 299 ± 9 kJ/mol, ΔE -12 ± 1 kJ/mol
5. C=C1[C@@]2(CC)C[C@@]12C; activation energy 360 ± 8 kJ/mol, ΔE +34 ± 1 kJ/mol
CSS[C@H]1C[C@@H]1CO
1. C=CC(CO)S(C)=S; activation energy 230 ± 2 kJ/mol, ΔE +29 ± 2 kJ/mol
2. C=S.CC(C=S)CO; activation energy 264 ± 2 kJ/mol, ΔE +104 ± 2 kJ/mol
3. C=C(CO)CSSC; activation energy 291 ± 2 kJ/mol, ΔE -25 ± 2 kJ/mol
4. CSSCCC1CO1; activation energy 329 ± 2 kJ/mol, ΔE +23 ± 2 kJ/mol
5. C=C1CC1SSC.O; activation energy 330 ± 2 kJ/mol, ΔE +99 ± 2 kJ/mol
6. CSS.OCC1=CC1; activation energy 336 ± 2 kJ/mol, ΔE +216 ± 2 kJ/mol
C=C(Cl)O/C=C/C
1. C#CC.CC(=O)Cl; activation energy 217 ± 2 kJ/mol, ΔE +22 ± 2 kJ/mol
2. C#CO/C=C/C.Cl; activation energy 267 ± 2 kJ/mol, ΔE +167 ± 2 kJ/mol
3. C=C[C@H]1O[C@]1(C)Cl; activation energy 273 ± 2 kJ/mol, ΔE -2 ± 2 kJ/mol
4. C=C[CH-]/[O+]=C(\C)Cl; activation energy 285 ± 2 kJ/mol, ΔE +162 ± 9 kJ/mol
5. C/C=C/CC(=O)Cl; activation energy 286 ± 2 kJ/mol, ΔE -121 ± 2 kJ/mol
6. C#CCl.CCC=O; activation energy 286 ± 2 kJ/mol, ΔE +119 ± 2 kJ/mol